Isomers, calculated energies in eV (electronic energies, gas phase; best shapes found; ±0.03 eV)

CC1=C(C)C(C)SCC1  0.00
C=C(CCS)/C(C)=C/C  0.76
C=C/C(C)=C(/C)C(C)S  0.89